Loss of ethylene, calculated barrier and reaction energy (gas phase, electronic energies; products apart; closed-shell steps only; from a machine-learned potential, ±3 kJ/mol)

(barrier, reaction energy; kJ/mol)
- C=CC(O)(CN)C[SiH3] → C=C.NCC(=O)C[SiH3]: 376, 47
- CCC/C(C)=C(\N)CO → C=C.C=C(C)C(N)CO: 274, 121
- CCNC(=O)NC → C=C.CNC(=N)O: 268, 149
- CCNCN(C)CC → C=C.CCNCNC: 289, 92
- CCOCOCS(C)=O → C=C.CS(=O)COCO: 307, 54
- CCO/C=C(/CC)CS → C=C.CC/C(=C/O)CS: 291, 72
- CCC(C)(C)C#CON → C=C.CC(C)=C=CON: 226, 70
- CCO/C=C(/CC)CS → C=C.CCC(C=O)CS: 208, 50
- CCC1(Cl)C(=O)/C1=C\O → C=C.O=C1C(Cl)=C1CO: 271, 120
- CCOC(=O)C(C)=C=CO → C=C.CC(=C=CO)C(=O)O: 226, 77